Computed reactant, transition state and product (gas phase, electronic energies; from a machine-learned potential, ±0.02 eV)

CN1OCCC1([SiH3])S → C[NH+]1OCCC1([SiH3])[S-] ([1,3] hydrogen shift)

Start (Å)
C 1.09 -0.58 -1.65
N 0.14 0.33 -1.03
O 0.94 1.45 -0.58
C 0.09 2.08 0.36
C -0.34 0.92 1.24
C -0.54 -0.19 0.20
Si -0.02 -1.88 0.89
S -2.34 -0.38 -0.22
H 1.88 -0.90 -0.96
H 1.55 -0.06 -2.49
H 0.54 -1.44 -2.03
H 0.68 2.84 0.87
H -0.77 2.54 -0.14
H 0.47 0.67 1.92
H -1.25 1.11 1.81
H -0.14 -2.94 -0.12
H -0.93 -2.15 2.02
H 1.37 -1.81 1.40
H -2.18 0.06 -1.48

Saddle point (Å), 0.83 eV above the start
C 1.00 -0.58 -1.71
N 0.07 0.29 -0.99
O 0.77 1.48 -0.67
C -0.03 2.07 0.35
C -0.34 0.91 1.28
C -0.58 -0.24 0.30
Si -0.04 -1.93 0.95
S -2.28 -0.35 -0.37
H 1.85 -0.84 -1.08
H 1.34 -0.06 -2.59
H 0.45 -1.48 -1.99
H 0.57 2.86 0.79
H -0.94 2.49 -0.09
H 0.52 0.72 1.92
H -1.22 1.09 1.90
H -0.22 -2.97 -0.08
H -0.86 -2.21 2.14
H 1.39 -1.88 1.36
H -1.19 0.31 -1.40

Product (Å), 0.41 eV from the start
C 1.03 -0.60 -1.68
N 0.08 0.28 -0.99
O 0.73 1.50 -0.69
C -0.07 2.08 0.36
C -0.35 0.91 1.28
C -0.66 -0.24 0.30
Si -0.11 -1.94 0.92
S -2.35 -0.44 -0.21
H 1.84 -0.82 -1.00
H 1.39 -0.08 -2.56
H 0.49 -1.50 -1.95
H 0.53 2.87 0.78
H -0.99 2.48 -0.07
H 0.53 0.71 1.89
H -1.22 1.08 1.91
H -0.32 -2.96 -0.11
H -0.88 -2.20 2.15
H 1.34 -1.93 1.29
H -0.75 0.48 -1.58

Bond lengths, start to saddle to product (Å; atoms in order): S8–H19 1.34, 1.64, 2.30; N2–H19 2.38, 1.32, 1.04